Addition: 6 computed examples (gas phase, electronic energies; relative to separate molecules; closed-shell steps only; from a machine-learned potential, ±0.8 kcal/mol)

barrier, reaction energy in kcal/mol
C/C=N/C(=O)O.NNC1NCO1 → C[C@@H](N=C(O)O)[C@H]1N[C@H](NN)O1: 50.3, -15.0
C1OCC2=C1N2.FC#CC1OO1 → FC(=C=C1OO1)[C@@]12COC[C@@H]1N2: 3.8, -102.6
C=C(CN)OC.C=CSSCC → CCSSC(C)C/C(=C/N)OC: 35.1, -26.8
CCCC=O.O=C1SC1Br → CCCC(O)OC1=C(Br)S1: 42.0, 26.7
O=C=C1BC1Cl.P/C=C\CSCl → O/C(=C1\B[C@@H]1Cl)[C@H](P)/C=C/SCl: 35.8, -10.7
C=CNCC#N.CN1OC1C=N → C=CNCC(=N)/N=C/C1ON1C: 53.5, -8.9